Substituent effects on [R]c1ccc[nH]1 with hydrogen cyanide (addition), calculated (gas phase, electronic energies; relative to separate molecules; closed-shell steps only; lowest routes found; ±0.7 kcal/mol)

R = 2-hydroxyethyl: C#N.OCCc1ccc[nH]1 → N=Cn1cccc1CCO

| R | barrier relative to R = H (kcal/mol) | reaction energy (kcal/mol) |
|---|---|---|
| fluoro | -1.5 | -9.1 |
| hydroxy | -1.3 | -12.0 |
| 2-hydroxyethyl | -0.8 | -10.4 |
| 2-thienyl | -0.6 | -11.0 |
| vinyl | -0.6 | -9.4 |
| trifluoromethyl | -0.5 | -7.4 |
| 4-chlorophenyl | -0.4 | -10.2 |
| H | 0.0 | -10.2 |
| dimethylphosphino | 0.0 | -11.1 |
| silyl | 0.0 | -9.9 |
| mercapto | 0.3 | -8.7 |
| carboxy | 3.0 | -9.3 |
| acetyl | 4.9 | -9.0 |
(R = H: 68.0 kcal/mol)